Loss of chloromethane: 4 computed examples (gas phase, no zero-point energy; products apart; closed-shell steps only; from a machine-learned potential)

reaction energy, barrier in kcal/mol
O=C(S)CCl → CCl.O=C=S: -9.4 ± 0.3, 72.7 ± 0.3
COC(Cl)(C=O)SC → CCl.CSC(=O)C=O: -3.4 ± 0.6, 66.4 ± 0.6
CCC(C)CCl → C=CCC.CCl: 26.6 ± 0.4, 92.1 ± 2.0
CC(O)(CCl)CNN → CC(=O)CNN.CCl: 10.8 ± 0.6, 91.1 ± 0.6